Loss of hydrogen bromide, calculated (gas phase, electronic energies; products apart; closed-shell steps only; ±0.03 eV)

barrier, reaction energy in eV
COC(=O)OCBr → Br.O=C1OCCO1: 3.64, +0.11
C/C(Cl)=C(\C)Br → Br.C=C=C(C)Cl: 3.12, +1.44
CCC(Br)(C=S)OC → Br.C/C=C(\C=S)OC: 1.56, +0.75
CC(=O)/C=C/C(C)Br → Br.C=C/C=C/C(C)=O: 2.24, +0.80
CC(=O)[C@@]1(CBr)CN[C@@]1(C)Br → Br.CC(=O)C1(CBr)CN=C1C: 0.87, +0.73
ClCC1(Br)CCCO1 → Br.Cl/C=C1/CCCO1: 1.45, +1.00
CC(Br)C1=CC1=O → Br.CC=C=C=C=O: 1.29, +0.69
C[C@@H](S)[C@@H](C)Br → Br.C/C=C(\C)S: 2.37, +0.89
C=C1C(Cl)(Cl)N2C[C@@H](Br)[C@]12C → Br.C=C1C(Cl)(Cl)N2C=CC12C: 2.61, +1.02
C/C(Br)=C(\C=O)C(C)C → Br.C=C=C(C=O)C(C)C: 2.77, +1.17